Loss of ethylene, calculated (gas phase, no zero-point energy; products apart; closed-shell steps only; from a machine-learned potential, ±0.03 eV)

barrier, reaction energy in eV
CCCN=C=C=CBr | C=C.C=NC=C=CBr | 2.48 | 1.09
C=NC(CC)OC(=C)Cl | C=C.C=C(Cl)O/C=N\C | 2.53 | 1.10
CCCC#CC(C)SC | C=C.C=C=CC(C)SC | 2.67 | 1.18
C=C(O)C(F)CC | C/C(O)=C\F.C=C | 2.78 | 1.38
C=C(C)C(=O)N(CC)SN | C=C.C=C(C)/C(O)=N\SN | 2.79 | 1.41
C=C(C)C(=O)N(CC)SN | C=C.C=C(C)C(=O)NSN | 3.82 | 0.89